Computed reactions, easiest found (gas phase, electronic energies; products apart; closed-shell steps only; ±0.7 kcal/mol)

CN[C@@H]1C=C([C@@H](C)CS)O1
  CN/C=C/C(=O)C(C)CS   Ea = 5.8 kcal/mol   ΔE = -30.3 kcal/mol
  C=N.C[C@@H](CS)[C@@H]1C=CO1   Ea = 61.0 kcal/mol   ΔE = 28.5 kcal/mol
  C=C(C)C1=CC(NC)O1.S   Ea = 71.9 kcal/mol   ΔE = 16.5 kcal/mol

C=CCC(CN)(CO)SN
  NCC1(CO)CCCNS1   Ea = 70.0 kcal/mol   ΔE = -12.1 kcal/mol
  C[C@@H]1C[C@@](CO)(SN)CN1   Ea = 73.8 kcal/mol   ΔE = -13.0 kcal/mol
  NCC1(SN)CCCOC1   Ea = 74.4 kcal/mol   ΔE = -10.1 kcal/mol
  C=CCC(CN)SN.C=O   Ea = 99.4 kcal/mol   ΔE = 24.1 kcal/mol
  NC[C@@]1(SN)CCC[C@H]1O   Ea = 102.7 kcal/mol   ΔE = -17.4 kcal/mol